Calculated reactions, lowest barriers found (electronic energies, gas phase; products apart; closed-shell steps only)

{
 "reactant": "COC(=O)C(Cl)Cc1cccs1",
 "reactions_kj_mol": [
  {
   "product": "COC(=O)/C=C/c1cccs1.Cl",
   "barrier": 257,
   "reaction_energy": 47,
   "error": 4,
   "type": "loss of hydrogen chloride"
  },
  {
   "product": "CO/C(O)=C(\\Cl)Cc1cccs1",
   "barrier": 310,
   "reaction_energy": 119,
   "error": 4,
   "type": "[1,3] hydrogen shift"
  },
  {
   "product": "C=C(Cl)C(=O)OC.c1ccsc1",
   "barrier": 312,
   "reaction_energy": 111,
   "error": 9
  },
  {
   "product": "COC(=O)[C@]1(Cl)C[C@@]12C=CCS2",
   "barrier": 346,
   "reaction_energy": 123,
   "error": 4
  },
  {
   "product": "C=O.O[C]C(Cl)Cc1cccs1",
   "barrier": 441,
   "reaction_energy": 343,
   "error": 4,
   "type": "loss of formaldehyde"
  }
 ]
}

{
 "reactant": "[SiH3]CC(Cl)c1ccco1",
 "reactions_kj_mol": [
  {
   "product": "[SiH3]C/C=C1/C=CC(Cl)O1",
   "barrier": 171,
   "reaction_energy": 36,
   "error": 3,
   "type": "[1,5] shift of a group"
  },
  {
   "product": "[SiH3]C/C=C1\\C=CC(Cl)O1",
   "barrier": 177,
   "reaction_energy": 44,
   "error": 3,
   "type": "[1,5] shift of a group"
  },
  {
   "product": "Cl.[SiH3]/C=C/c1ccco1",
   "barrier": 179,
   "reaction_energy": 53,
   "error": 3,
   "type": "loss of hydrogen chloride"
  },
  {
   "product": "Cl[C@H]1C[SiH2][C@]12C=CCO2",
   "barrier": 208,
   "reaction_energy": 70,
   "error": 3
  },
  {
   "product": "Cl[C@H]1C[SiH2][C@@H]2C=CO[C@@H]12",
   "barrier": 315,
   "reaction_energy": 25,
   "error": 3
  },
  {
   "product": "Cl[C@H]1C[SiH2][C@@H]2C=C1OC2",
   "barrier": 407,
   "reaction_energy": 98,
   "error": 3
  }
 ]
}